[1,3] hydrogen shift, calculated (gas phase, no zero-point energy; closed-shell steps only; machine-learned potential, ±0.6 kcal/mol)

(barrier, reaction energy; kcal/mol)
CNCO/N=C(\O)S | CNCONC(O)=S | 31.4 | -3.5
CC(SP(C)F)/C(S)=C(/O)S | C[C@@H](SP(C)F)[C@@H](S)C(O)=S | 50.3 | -7.9
CP(C)(=O)CS(C)(=O)=O | C=P(C)(O)CS(C)(=O)=O | 61.6 | 38.0
CP(C)(=O)CCO | C=P(C)(O)CCO | 62.1 | 39.9
C[SiH2]CN(C)SC(C)OSC | C[SiH-]C[NH+](C)SC(C)OSC | 63.0 | 60.2
CSC(C)SC(C)=O | C=C(O)SC(C)SC | 71.5 | 19.9